Computed reactions and their energies (gas phase, electronic energies; products apart; ±0.6 kcal/mol)

C[CH:1]1[O:2][NH:3]C=C[C:4]1(C)C → C[C:4](C)=CC=[NH:3].C[CH:1]=[O:2] (retro-[4+2] cycloaddition): broken C1–C4, O2–N3; energy change -13.1 kcal/mol

CC1(C)C=C[NH:3][O:2][CH:1]1C → CC1(C)C=C[NH+:3]([O-:2])[CH:1]1C ([1,2] shift of a group): broken C1–O2; formed C1–N3; energy change +18.1 kcal/mol

CC1O[NH:1]C=C[C:2]1(C)[CH3:3] → CC1O[N:1]=CC=[C:2]1C.[CH4:3] (loss of methane): broken N1–H4, C2–C3; formed C3–H4; energy change +8.1 kcal/mol